Computed barriers and reaction energies (gas phase, electronic energies; products apart; ±3 kJ/mol)

C/C(=N\[C:1](C)([SH:2])[Cl:3])ON[SiH3] → C/C(=N\[C:1](C)=[S:2])ON[SiH3].[ClH:3] (loss of hydrogen chloride): broken C1-Cl3, S2-H4; formed Cl3-H4; ΔE 23 kJ/mol; barrier 101 kJ/mol

C/C(ON[SiH3])=[N:1]\C(C)(Cl)[SH:2] → C/C(ON[SiH3])=[NH+:1]\C(C)(Cl)[S-:2] ([1,3] hydrogen shift): broken S2-H3; formed N1-H3; ΔE 77 kJ/mol; barrier 141 kJ/mol

C/C(=N\C(C)(S)Cl)[O:1][NH:2][SiH3:3] → C/C(=N\C(C)(S)Cl)[O:1][SiH2:3][NH2:2] (rearrangement): broken O1-N2, Si3-H4; formed O1-Si3, N2-H4; ΔE -351 kJ/mol; barrier 209 kJ/mol